Calculated reactions and barriers (gas phase, no zero-point energy; reactants and products apart; closed-shell steps only)

CC1S[NH:3][CH2:2][S:1]1.Nc1ccsc1>>CC(S[N:3]=[CH2:2])[SH:1].Nc1ccsc1
broken S1-C2, N3-H4; formed S1-H4
activation energy 59.9 ± 0.8 kcal/mol, ΔE = 14.4 ± 0.9 kcal/mol

CC1SC[NH:3]S1.Nc1cs[cH:2][cH:1]1>>C[C@@H]1SC[N:3]([C@H:2]2SC=C(N)[CH2:1]2)S1
broken N3-H4; formed C1-H4, C2-N3
activation energy 60.9 ± 0.8 kcal/mol, ΔE = 2.4 ± 0.8 kcal/mol

C1NSC([CH3:3])S1.Nc1c[cH:1]s[cH:2]1>>NC1=C[C@H:1]([CH2:3][C@H]2SCNS2)S[CH2:2]1
broken C3-H4; formed C1-C3, C2-H4
activation energy 66.8 ± 0.9 kcal/mol, ΔE = -6.5 ± 0.8 kcal/mol

C[N:3](C(S)=[CH2:4])[O:2]C=[CH2:1]>>C/[N:3]=C(/S)[CH2:4][CH2:1]C=[O:2]
broken O2-N3; formed C1-C4
activation energy 18.6 ± 0.6 kcal/mol, ΔE = -53.1 ± 0.6 kcal/mol

C=C(S)[N:3](C)[O:2]C=[CH2:1]>>C=C(S)[N:3](C)[CH2:1]C=[O:2]
broken O2-N3; formed C1-N3
activation energy 27.2 ± 2.1 kcal/mol, ΔE = -41.3 ± 0.6 kcal/mol

C=C(S)[N:3]([O:2]C=[CH2:1])[CH3:4]>>C([CH3:1])=[O:2].C=C(S)[N:3]=[CH2:4]
broken O2-N3, C4-H5; formed C1-H5
activation energy 31.3 ± 0.6 kcal/mol, ΔE = -29.1 ± 0.6 kcal/mol

CN(O[CH:2]=[CH2:1])C(=[CH2:3])[SH:4]>>CN1O[CH:2]([CH3:1])[CH2:3]C1=[S:4]
broken S4-H5; formed C1-H5, C2-C3
activation energy 39.7 ± 0.6 kcal/mol, ΔE = -38.7 ± 0.6 kcal/mol

C=CON(C)C(=[CH2:1])[SH:2]>>C=CON(C)C([CH3:1])=[S:2]
broken S2-H3; formed C1-H3
activation energy 42.6 ± 0.6 kcal/mol, ΔE = -17.1 ± 0.6 kcal/mol